Calculated relative energies of isomers, eV (gas phase, no zero-point energy; best shapes found; ±0.02 eV)

isomer,energy
C#CC(=C)/C=C(\C)F,0.00
C#C/C(C)=C/C(=C)F,0.01
CC1=C=CCC(F)=C1,0.43
C#CC1(C)C=C(F)C1,0.49
C=C=C(C)C1C=C1F,1.75

---

isomer,energy
CCC(N)N(C=O)NC,0.00
C=NN[C@@H](O)[C@H](N)CC,0.34
CC[C@@H](N)[C@H](O)/N=N/C,0.40

---

isomer,energy
CNC(=S)SC,0.00
CSC(=N)SC,0.35
CSC1(N)CS1,0.67

---

isomer,energy
F[C@@H]1[C@@H]2CC[C@@]1(F)P2,0.00
F[C@@H]1CC[C@H]2P[C@@]12F,0.05
FC1=CCCC1(F)P,0.16
FC1=C(F)C(P)CC1,0.26
CC/C(F)=C(/F)C=P,0.64

---

isomer,energy
CC(C)C(C)(O)C(=S)ON,0.00
C/C(O)=C(/ON)SC(C)C,0.54
CC(C)/[S+]=C(\O[NH-])C(C)O,1.83

---

isomer,energy
[O-]C(F)(F)CF,0.00
[O-]C(F)C(F)F,0.66
[O-]CC(F)(F)F,1.16
O[CH-]C(F)(F)F,2.20